Computed reactions, easiest found (gas phase, no zero-point energy; relative to separate molecules; ±4 kJ/mol)

reactant: ClC#CCCBr.N=C1C=CC1=O
product: N=C1C=CC1(O)C(Cl)=C=CCBr
barrier: 134 kJ/mol
reaction energy: -67 kJ/mol

reactant: ClC#CCCBr.N=C1C=CC1=O
product: O=C1C2=CC1C(CCBr)=C(Cl)N2
barrier: 185 kJ/mol
reaction energy: -5 kJ/mol